Isomers by computed energy, kcal/mol (electronic energies, gas phase; best shapes found; machine-learned potential)

| isomer | energy |
|---|---|
| BCC(O)(CC)C(C)(C)C | 0.0 |
| BCCC(C)(O)C(C)(C)C | 1.0 ± 0.7 |
| B[C@@H](C)[C@@](C)(O)C(C)(C)C | 1.1 ± 0.7 |

---

| isomer | energy |
|---|---|
| C=C1CCC(F)=C1SF | 0.0 |
| C=CC(F)C(=S)C(=C)F | 8.8 ± 0.6 |
| C=C/C(F)=C(/C=C)SF | 14.9 ± 0.6 |
| F/C=C\CCC#CSF | 35.6 ± 0.6 |
| C=C=C(SF)C(F)C=C | 35.9 ± 0.6 |

---

| isomer | energy |
|---|---|
| C=C1CC(=O)/C(=C/N)S1 | 0.0 |
| C=CCSC(=C=O)C=N | 28.5 ± 0.6 |
| C=CCC(=O)C(=S)C=N | 29.4 ± 0.6 |
| N=CC1=C2CC(CS1)O2 | 65.9 ± 0.6 |

---

| isomer | energy |
|---|---|
| CCC(N)=C=C(C)N | 0.0 |
| CCC#CC(C)(N)N | 3.2 ± 0.6 |
| CC/C=C1/NC1(C)N | 8.8 ± 0.6 |
| CC=C=[C-]C(C)(N)[NH3+] | 55.6 ± 0.6 |

---

| isomer | energy |
|---|---|
| COC/C=C/C=O | 0.0 |
| COC/C=C\C=O | 2.3 ± 0.3 |
| COCC1C=CO1 | 26.7 ± 0.3 |
| COCC1=[O+][CH-]C1 | 70.2 ± 0.3 |

---

| isomer | energy |
|---|---|
| CCC1=NC(C)CCC1 | 0.0 |
| C/C=C1/CCCC(C)N1 | 3.4 ± 0.6 |
| C=CCCCC(=N)CC | 19.3 ± 0.6 |
| C=CCC(CC)/N=C/C | 23.2 ± 0.6 |